Calculated reactions (gas phase, no zero-point energy; relative to separate molecules; closed-shell steps only; from a machine-learned potential)

From C=NCC(C)(C(=C)C)C(=N)N
→ C=NCN/C(N)=C(\C)C(=C)C: activation energy 172 ± 3 kJ/mol  ([3,3] sigmatropic shift)
→ C=NCC(C)(C#N)C(=C)C.N: activation energy 265 ± 3 kJ/mol  (loss of ammonia)
→ C=C(C)[C@@]1(C)C=NCN[C@@H]1N: activation energy 291 ± 3 kJ/mol
→ C=NC[C@@]1(C)C(N)=NC[C@H]1C: activation energy 386 ± 4 kJ/mol
→ C=NCC(C)C(=C)C.N=C=N: activation energy 391 ± 3 kJ/mol
→ C.C#CC(C)(CN=C)C(=N)N: activation energy 525 ± 3 kJ/mol  (loss of methane)


From CC#C[C@@]1(C)N[C@@H](O)CO1
→ CC#CC(C)(N)OCC=O: activation energy 180 ± 3 kJ/mol
→ CC#C/C(C)=N\C(O)CO: activation energy 239 ± 3 kJ/mol
→ CC=C=C(C)NC(O)C=O: activation energy 240 ± 3 kJ/mol
→ CC#CC1(C)N=CCO1.O: activation energy 242 ± 3 kJ/mol  (loss of water)
→ C=C(C#CC)NC(O)CO: activation energy 242 ± 3 kJ/mol
→ CC#C/C(C)=N/C(O)CO: activation energy 252 ± 3 kJ/mol
→ C/C=C1/O[C@H]2CO[C@]1(C)N2: activation energy 298 ± 3 kJ/mol


From NC1C=CN=C1C(=O)Br
→ NC1=C(C(=O)Br)N=CC1: activation energy 87 ± 3 kJ/mol  ([1,5] hydrogen shift)
→ NC1(C(=O)Br)C=CC=N1: activation energy 156 ± 3 kJ/mol  ([1,5] shift of a group)
→ [O-]/C(Br)=C1/N=C[C@@H]2[NH2+][C@H]12: activation energy 163 ± 3 kJ/mol  (ring closure (ring of 3))
→ N[C@@H]1C(=C=O)N=C[C@@H]1Br: activation energy 184 ± 3 kJ/mol  ([1,5] shift of a group)
→ N[C@@H]1C(=C=O)N=C[C@H]1Br: activation energy 201 ± 3 kJ/mol  ([1,5] shift of a group)


From N#CC(=O)OC1C=CN1O
→ N#CC(=O)O/C=C/C=N/O: activation energy 67 ± 3 kJ/mol  (ring opening)
→ N#CC(=O)O/C=C\C=N\O: activation energy 100 ± 3 kJ/mol  (ring opening)
→ N#CC(=O)O/C=C/C=N\O: activation energy 167 ± 3 kJ/mol  (ring opening)
→ N#CC(=O)O[C@@H]1N=C[C@@H]1O: activation energy 230 ± 3 kJ/mol  ([1,3] shift of a group)
→ N=C=C=O.O=C1C=CN1O: activation energy 302 ± 3 kJ/mol
→ N#CC(=O)O[C@@H]1[C@@H]2[C]N12.O: activation energy 354 ± 3 kJ/mol  (loss of water)


From C=CC/C(=C\O)OP
→ C=CC/C(CO)=[O+]/[PH-]: activation energy 170 ± 2 kJ/mol  ([1,4] hydrogen shift)
→ C[C@@H]1C[C@]1(C=O)OP: activation energy 193 ± 3 kJ/mol
→ O/C=C1\CCCPO1: activation energy 194 ± 2 kJ/mol
→ O=C1C[C@@H](CP)[C@@H]1O: activation energy 212 ± 2 kJ/mol
→ O/C=C(/OP)C1CC1: activation energy 294 ± 2 kJ/mol
→ O[C@@H]1CC=C[C@H]1OP: activation energy 300 ± 2 kJ/mol


From O=C=C1ONCC2=C1C2
→ C=C1CC1=C=C=O.N=O: activation energy 154 ± 3 kJ/mol  (retro-[4+2] cycloaddition)
→ O=CC1=C2C=C2CNO1: activation energy 259 ± 4 kJ/mol  ([1,5] hydrogen shift)


From C=C(F)C1CC1.FC1CSS1
→ F[C@@H]1CSC[C@@](F)(C2CC2)S1: activation energy 190 ± 3 kJ/mol


From C[C@@H]1CNO[C@@H]1/C(C=N)=C/N
→ CC(/C=[NH+]\[O-])/C=C(/C=N)CN: activation energy 333 ± 9 kJ/mol


From CP(Cl)CN.N#C[C-]1[S+]2OC12F
→ CP(Cl)CN[C@@]1(F)OS[C@@H]1C#N: activation energy 136 ± 4 kJ/mol
→ CP(Cl)CNC1(F)OSC1=C=N: activation energy 144 ± 4 kJ/mol
→ CP(Cl)CNC(=N)[C-]1[S+]2OC12F: activation energy 208 ± 4 kJ/mol  (addition)


From CC(Br)(C=O)CP
→ CC(P)(C=O)CBr: activation energy 207 ± 2 kJ/mol
→ Br.C=C(C=O)CP: activation energy 211 ± 2 kJ/mol  (loss of hydrogen bromide)
→ C[C@@]1(Br)CP[C@@H]1O: activation energy 220 ± 2 kJ/mol
→ Br.CC1(C=O)CP1: activation energy 248 ± 9 kJ/mol  (loss of hydrogen bromide)
→ CC1(Br)COPC1: activation energy 267 ± 2 kJ/mol
→ O=CC(CP)CBr: activation energy 289 ± 2 kJ/mol


From C/C=N/N(CC)C1CC1
→ C=CCN(CC)/N=C/C: activation energy 305 ± 9 kJ/mol
→ C/C=N/[NH+](CC)C1[CH-]C1: activation energy 317 ± 3 kJ/mol  ([1,3] hydrogen shift)


From C/C(Cl)=C1\CCC1N
→ C=C.CC(Cl)=C=CN: activation energy 239 ± 2 kJ/mol  (retro-[2+2] cycloaddition)
→ C=C/C(CN)=C(\C)Cl: activation energy 288 ± 2 kJ/mol
→ C/C(Cl)=C1/C=CC1.N: activation energy 297 ± 2 kJ/mol  (loss of ammonia)
→ C/C(Cl)=C\CCC=N: activation energy 302 ± 3 kJ/mol
→ C[C@@H](Cl)[C@]12CC[C@H]1N2: activation energy 361 ± 2 kJ/mol
→ CC/C(C=N)=C(\C)Cl: activation energy 387 ± 2 kJ/mol